Isomers by computed energy, kcal/mol (gas phase, electronic energies; best shapes found; ±0.3 kcal/mol)

CC/N=N/O  0.0
CCNN=O  1.1
C/C=N/NO  12.0